Isomers by computed energy, kJ/mol (gas phase, no zero-point energy; best shapes found; from a machine-learned potential)

O[C@@H]1CN[C@H]2COCN=C12 < NCC(O)C1=CCOC=N1 < C=N[C@@H]1[C@H](O)CN[C@H]1C=O < C=NC1=C(CO)NCC1O < OC1=C2NCOCC2NC1 < CNC1COCN=C1C=O < O=CCNC1C=NCOC1 < COC/N=C1\C=NCC1O < C=[NH+]C1COC[N-]/C1=C\O
0, 4 ± 3, 14 ± 3, 23 ± 3, 24 ± 3, 28 ± 3, 45 ± 3, 57 ± 3, 230 ± 9

C/C(=C/N=C/C=O)CCBr < C=C(CCBr)C1N=CCO1 < C=C(/C=N/CC=O)CCBr < BrCCC1=CN2CC2OC1 < C=C([CH-][N+](=C)C=O)CCBr
0, 7 ± 3, 14 ± 3, 87 ± 3, 138 ± 9

C=NC1=C(C2CC2)CC=CB1 < C/N=C1/BC=CCC1=C1CC1 < CNC1=C(C2=CC2)CC=CB1 < C/N=C1/BC=CC[C@]12[C@@H]1C[C@@H]12
0, 82 ± 3, 91 ± 3, 129 ± 3

CC(=O)C(=O)C(C)C < C[C@@H]1C[C@@](C)(O)C1=O < C=CCC(C)(O)C=O < CC1=C(O)C(C)(O)C1
0, 59 ± 1, 66 ± 1, 100 ± 1

CCC(O)C(N)=S < CCC(O)C(=N)S < CC/C(O)=C(/N)S < CC[C@@H]1O[C@]1(N)S
0, 46 ± 2, 53 ± 2, 118 ± 2

OCC(F)C1=CC(=S)CS1 < OCC(F)C(=S)/C=C1\CS1 < OC/C(F)=C(S)/C=C1\CS1 < OCC(F)/C(S)=C/C1=CS1
0, 120 ± 3, 145 ± 3, 237 ± 3